Computed reactions, easiest found (electronic energies, gas phase; relative to separate molecules; products apart, ions in contact; closed-shell steps only; machine-learned potential)

reaction, barrier, reaction energy (kcal/mol)
S[C@]12CN[C@@]1(S)C2>>S=C1C[C-]([SH2+])CN1  33.1 ± 0.5  +17.5 ± 0.5
S[C@]12CN[C@@]1(S)C2>>[S-][C@]12C[C@@]1(S)C[NH2+]2  34.5 ± 0.5  +14.8 ± 0.5
S[C@]12CN[C@@]1(S)C2>>CC1(S)CNC1=S  58.1 ± 0.5  -31.4 ± 0.5
CC(C)(N)OC(Cl)C#N>>CC(C)=[NH2+].N#CC=O.[Cl-]  15.4 ± 0.6  +4.7 ± 0.6
CC(C)(N)OC(Cl)C#N>>CC1(C)NC(=N)C(Cl)O1  59.0 ± 0.7  -12.5 ± 0.6
CC(C)(N)OC(Cl)C#N>>C=C(C)N.N#CC(O)Cl  76.0 ± 0.6  +19.1 ± 0.6
C#C/C(=C\C)CF>>C=C=C(C=C)CF  49.9 ± 0.5  +1.2 ± 0.5
SC/C=C/C1CCC1>>S/C=C\CC1CCC1  56.5 ± 0.6  -1.0 ± 0.6
SC/C=C/C1CCC1>>SCC1C=CCCC1  68.3 ± 2.1  -25.7 ± 0.6
SC/C=C/C1CCC1>>C=CC(C)/C=C/CS  79.1 ± 2.1  -4.4 ± 0.6
C[SiH](C)N1N(O)N1F.O=C=C1SCS1>>C[SiH](C)N1C(=O)C2(SCS2)N(F)N1O  33.9 ± 2.2  -78.5 ± 1.0
B/C=N/C(C)N.C=CC[SiH3]>>C=C[C@H]([SiH3])[BH2-]/C=[NH+]/[C@H](C)N  15.2 ± 0.7  -23.3 ± 0.7
B/C=N/C(C)N.C=CC[SiH3]>>B/C=N/[C@H](C)N[C@H](C)C[SiH3]  55.8 ± 0.7  -17.2 ± 0.7